Isomers, calculated energies in kcal/mol (gas phase, no zero-point energy; best shapes found; from a machine-learned potential, ±0.6 kcal/mol)

O=C=C=C1OCNC1=S  0.0
O=C=C=C1OCN=C1S  2.0
C=NC(=S)C(O)=C=C=O  15.6
COC(=C=C=O)C1=NS1  47.6

N=C/C=C\CF  0.0
F/C=C\C1CN1  16.6
NCC=C=CF  22.4
C=[NH+][CH-]/C=C\F  29.8
F/C=C\C1[CH-][NH2+]1  68.6
FC1[CH-]C2C[NH+]12  81.0

NOC(=C=CCl)/C=C\C=S  0.0
NO[C@]1(C#CCl)C[C@H]2S[C@H]21  14.9
NO[C@]1(C#CCl)C=C[C@H]1S  19.8

CCC(=O)CCC#N  0.0
CC1C(=N)CCC1=O  1.6
C/C=C1/CCC(=N)O1  8.6
C/C=C1\CCC(=N)O1  9.3
CC/C(O)=C/CC#N  11.7
C/C=C(/O)CCC#N  11.9
CCC(=O)C1CC1=N  37.7

CC/C=C/C(C)=C(\S)C=S  0.0
CC/C=C/C(C)=C(/S)C=S  0.2
C=C(/C=C/CC)/C(S)=C/S  6.3

CCC1=C(O)C=CS[Si]1(C)O  0.0
C=CC1=C(O)CCS[Si]1(C)O  4.3
C/C=C1\C(O)=CCS[Si]1(C)O  8.7

CN(O)C(C)(Br)C(=S)Cl  0.0
C/C(Br)=C(\Cl)SN(C)O  10.2
CC(Br)/C(Cl)=[S+]\N(C)[O-]  30.6

C/C=C(/C)C=N  0.0
C=CC(=C)CN  8.9
C=CC1(C)CN1  19.8
C=C[C-](C)[NH+]=C  31.5

C=NC1=C(C)COCC1C  0.0
C=C(C)/C(=N/C)C(=C)CO  10.2
C=N/C(C(=C)C)=C(\C)CO  13.1

[NH+]#CCC1=CCCC1  0.0
N#CC[C+]1CCCC1  12.3
N#CCC1C[CH+]CC1  19.0
N#CC1[CH+]CCCC1  19.0